Calculated reaction energies (gas phase, no zero-point energy; reactants and products apart; closed-shell steps only; machine-learned potential)

reaction, reaction energy (kcal/mol)
C=C(F)C1=[PH]2OC12>>C=C(F)C(=P)C=O,-2 ± 1
C=C(F)C1=[PH]2OC12>>C=C(F)C1C=[O+][P-]1,32 ± 2
C=C(F)C1=[PH]2OC12>>C=C=C(C=O)PF,-12 ± 1
C=C(F)C1=[PH]2OC12>>FC1=C2POC2C1,32 ± 1
C#CSCCC.COC(Cl)C#N>>CCC[s+]1[c-]cnc1C(Cl)OC,15 ± 1
C#CSCCC.COC(Cl)C#N>>CCCS/C=C/N=C=C(Cl)OC,-6 ± 1
C=C(N)C=C=N.C=COC(=C)C>>C=C(C)OC1CC(=N)C=C(N)C1,-59 ± 1
C=C(N)C=C=N.C=COC(=C)C>>C=COC(=C)CC(C=N)C(=C)N,-23 ± 1
C=C(C)OCC.CC1CC1(N)N>>CCOC(C)(C)N[C@@]1(N)C[C@H]1C,-14 ± 1
CC12C=C(CCC1)CC2>>C=C.C=C1C=C(C)CC1,-7 ± 1
CC12C=C(CCC1)CC2>>C[C@@]12CCC[C@H]3[C@@H](C1)[C@H]32,-16 ± 1
C=C(ON)C(=O)C(=O)CO>>C=C(ON)C(O)=C=O.C=O,40 ± 1
C=C(ON)C(=O)C(=O)CO>>C=C(ON)C1(O)OCC1=O,14 ± 1
C=C(ON)C(=O)C(=O)CO>>NOC1COCC(=O)C1=O,-2 ± 1
CP(Br)C(C)(C)NO>>CC(C)=[NH+][O-].CPBr,23 ± 1
CP(Br)C(C)(C)NO>>CP(C)C(C)(Br)NO,14 ± 1
CP(Br)C(C)(C)NO>>CC(C)=N.CP(O)Br,-38 ± 1
CP(Br)C(C)(C)NO>>Br.C=PC(C)(C)NO,45 ± 1
CP(Br)C(C)(C)NO>>C.C/C(=N\O)P(C)Br,6 ± 1
C=C[C@@H]1CO[C@@H]1PN>>C/C=C\CO/C=P/N,-3 ± 1
C=C[C@@H]1CO[C@@H]1PN>>NP1CC[C@@H]2CO[C@@H]21,-25 ± 1
C=C[C@@H]1CO[C@@H]1PN>>C/C=C/CO/C=P/N,-5 ± 1
C=C[C@@H]1CO[C@@H]1PN>>C[C@H]1[C@@H]2CO[C@@H]2P1N,-8 ± 1
C=C[C@@H]1CO[C@@H]1PN>>C=CC(/C=P/N)CO,-12 ± 1
C=C[C@@H]1CO[C@@H]1PN>>C=C/C=C\PN.C=O,8 ± 1
C=C[C@@H]1CO[C@@H]1PN>>C=CC=C.NPC=O,3 ± 1